Loss of carbon dioxide, calculated (electronic energies, gas phase; products apart; machine-learned potential)

(reaction energy, barrier; kcal/mol)
O=C1ON2SC2S1 → O=C=O.S=CN=S: -23 ± 2, 22 ± 1
NC(Cl)COC(=O)O → NC(Cl)CO.O=C=O: -3 ± 1, 45 ± 1
C=CC(O)(F)OC=O → C/C=C(\O)F.O=C=O: -12 ± 1, 51 ± 1
C=CC(O)(F)OC=O → C/C=C(/O)F.O=C=O: -12 ± 1, 51 ± 1